Retro-[4+2] cycloaddition: 6 computed examples (electronic energies, gas phase; closed-shell steps only; ±3 kJ/mol)

(barrier; kJ/mol)
C#C[C@@H]1S[C@H]2N=C[C@]1(Cl)CO2 → C#CC1SC=NC=C1Cl.C=O: 198
NN1CCOC=C1O → C=C.N/N=C(\O)C=O: 204
CC1(C)CC=CC(O)O1 → C=C/C=C/O.CC(C)=O: 206
C[C@@H]1CC(C=C=O)=C[C@@H](O)O1 → C=C(C=C=O)/C=C/O.CC=O: 213
CC1(O)CC=NC(=O)C1=O → C=CN=C=O.CC(O)=C=O: 282
CC1=CNC(=O)CC1=O → C=C=O.CC(=C=O)C=N: 298